Calculated reaction energies (electronic energies, gas phase; products apart; ±0.6 kcal/mol)

C[C@@H]1[C@@H](Br)[C@](C)(N)C(=[S:2])[CH2:1]1>>C[C@@H]1[C@@H](Br)[C@](C)(N)C([SH:2])=[CH:1]1
broken C1–H3; formed S2–H3
reaction energy 0.4 kcal/mol

C[C@@]1(N)C(=S)C[C@H:1](C)[C@H:2]1[Br:3]>>CC1(N)C(=S)C[C:1](C)=[CH:2]1.[BrH:3]
broken C1–H4, C2–Br3; formed Br3–H4
reaction energy 18.0 kcal/mol

C[C@H]1C[C:1](=S)[C@:2](N)([CH3:3])[C@@H]1Br>>C[C@@H](C[CH:1]=S)[C@@H](Br)[C:2](N)=[CH2:3]
broken C1–C2, C3–H4; formed C1–H4
reaction energy 22.0 kcal/mol

C[C@@]1(N)C(=[S:3])[CH2:2][C@H:1](C)[C@H:4]1Br>>CC(N)(C(=[CH2:2])[SH:3])/[C:4](Br)=[CH:1]/C
broken C1–C2, C4–H5; formed S3–H5
reaction energy 23.5 kcal/mol

---

CS[C@:3]1([OH:4])C[C@H:2]1[NH:1]C>>CS[C:3](C[CH-:2][NH2+:1]C)=[O:4]
broken C2–C3, O4–H5; formed N1–H5
reaction energy 24.8 kcal/mol

---

CC([SiH3])=[C:1]=C(C)N(C)[NH2:2]>>C/C([SiH3])=[CH:1]\[C-](C)[N+](C)=[NH:2]
broken N2–H3; formed C1–H3
reaction energy -2.3 kcal/mol

CC(N(C)[NH2:3])=[C:2]=[C:1](C)[SiH3]>>CC1=[C:2]([CH:1](C)[SiH3])[NH:3]N1C
broken N3–H4; formed C1–H4, C2–N3
reaction energy -3.9 kcal/mol

---

C/[C:1](=C\[SiH3])[Si:2](C)(N)[SH:3]>>C/[CH:1]=C\[SiH3].C[Si:2](N)=[S:3]
broken C1–Si2, S3–H4; formed C1–H4
reaction energy 17.4 kcal/mol

C[Si](N)(/[C:1](C)=[CH:2]/[SiH3])[SH:3]>>C[Si@]1(N)[C@@:1](C)([CH2:2][SiH3])[S:3]1
broken S3–H4; formed C1–S3, C2–H4
reaction energy 4.7 kcal/mol

C/C(=C\[SiH3])[Si:1](N)([CH3:2])[SH:3]>>C/C(=C\[SiH3])[Si:1](N)=[S:3].[CH4:2]
broken Si1–C2, S3–H4; formed C2–H4
reaction energy 15.6 kcal/mol

C[Si](S)(/[C:1](C)=[CH:2]/[SiH3])[NH2:3]>>C[Si@@]1(S)[C@:1](C)([CH2:2][SiH3])[NH:3]1
broken N3–H4; formed C1–N3, C2–H4
reaction energy 29.4 kcal/mol

C/C(=C\[SiH3])[Si:1](N)([CH3:2])[SH:3]>>C/C(=C\[SiH3])[Si:1](N)=[CH2:2].[SH2:3]
broken Si1–S3, C2–H4; formed S3–H4
reaction energy 68.7 kcal/mol